Easiest reactions found, calculated (electronic energies, gas phase; products apart, ions in contact; closed-shell steps only; from a machine-learned potential)

{
 "reactant": "NOC(S)CCF",
 "reactions_ev": [
  {
   "product": "FCCC=S.NO",
   "barrier": 1.85,
   "reaction_energy": 0.83,
   "error": 0.02
  },
  {
   "product": "NO/C=C/CF.S",
   "barrier": 2.59,
   "reaction_energy": 0.95,
   "error": 0.02,
   "type": "loss of hydrogen sulfide"
  },
  {
   "product": "[NH3+]O[C-](S)CCF",
   "barrier": 2.83,
   "reaction_energy": 2.82,
   "error": 0.02,
   "type": "[1,3] hydrogen shift"
  }
 ]
}
{
 "reactant": "C[C@@H]1CCC[C@@](O)(Br)N1",
 "reactions_ev": [
  {
   "product": "Br.CC1CCCC(=O)N1",
   "barrier": 0.37,
   "reaction_energy": 0.08,
   "error": 0.03,
   "type": "loss of hydrogen bromide"
  },
  {
   "product": "CC1CCCC(Br)=N1.O",
   "barrier": 2.95,
   "reaction_energy": 0.76,
   "error": 0.03,
   "type": "loss of water"
  },
  {
   "product": "C=CCCCC(N)(O)Br",
   "barrier": 3.71,
   "reaction_energy": 0.96,
   "error": 0.03
  },
  {
   "product": "C/C=C/CCC(N)(O)Br",
   "barrier": 3.96,
   "reaction_energy": 0.85,
   "error": 0.03
  }
 ]
}
{
 "reactant": "FOC(=S)N1NO1",
 "reactions_ev": [
  {
   "product": "FC1(N2NO2)OS1",
   "barrier": 0.69,
   "reaction_energy": -2.37,
   "error": 0.09
  },
  {
   "product": "O=C1SONN1F",
   "barrier": 0.93,
   "reaction_energy": -3.28,
   "error": 0.1
  },
  {
   "product": "[O-]/[NH+]=N\\C(=S)OF",
   "barrier": 0.97,
   "reaction_energy": -2.06,
   "error": 0.09,
   "type": "ring opening"
  },
  {
   "product": "[O-]/[NH+]=N/C(=S)OF",
   "barrier": 1.06,
   "reaction_energy": -2.22,
   "error": 0.09,
   "type": "ring opening"
  },
  {
   "product": "N=NC(=O)[S+]=O.[F-]",
   "barrier": 1.19,
   "reaction_energy": -2.44,
   "error": 0.09,
   "type": "loss of fluoride"
  }
 ]
}